Loss of chloride, calculated (gas phase, electronic energies; products in contact; closed-shell steps only; machine-learned potential, ±0.6 kcal/mol)

(reaction energy, barrier; kcal/mol)
C[C@@]1(Cl)OC[C@H]2C[C@@H]1S2>>CC12OCC3CC1[S+]32.[Cl-]  30.3  36.6
[O-][N+]([O-])=CC(O)CCl>>[Cl-].[O-][N+]1=CC(O)CO1  -17.5  13.8
Cl[C@@H]1N[C@H]2NCCN21>>N=C[N+]1=CNCC1.[Cl-]  -10.4  27.2
[O-][N+]([O-])=CC(O)CCl>>C=C(O)[CH-][N+](=O)O.[Cl-]  -19.2  67.7
CS[B-](O)(O)[SiH2]Cl>>CS[SiH2]B(O)O.[Cl-]  -7.1  10.1